Lowest calculated barriers found (gas phase, no zero-point energy; reactants and products apart; closed-shell steps only; from a machine-learned potential)

reaction, barrier, reaction energy (kJ/mol)
N=C([SiH3])CO.O=CN1CO1 >> N=C([SiH3])COC(O)N1CO1  160 ± 3  -46 ± 3
CPC(C)CN.NSC(=O)O >> CC(CN)[PH](C)(O)C(=O)SN  130 ± 3  32 ± 3
CCN1CC1C.N/C(F)=C\S >> C[C@H]1CN1CC[C@](N)(F)CS  365 ± 3  -111 ± 3
C=C1C(=O)OC1CC >> C=C=CCC.O=C=O  196 ± 2  -6 ± 1
C=C1C(=O)OC1CC >> C=C=C=O.CCC=O  259 ± 1  195 ± 1
C=C1C(=O)OC1CC >> C=C(/C=C\C)C(=O)O  424 ± 8  -40 ± 1
CB1C(=N)OC1(C)C >> CC1=[O+]C(=N)[B-]1(C)C  101 ± 2  41 ± 2
CB1C(=N)OC1(C)C >> C=C(C)OC(=N)BC  119 ± 2  30 ± 2
CB1C(=N)OC1(C)C >> CC1(C)BCC(=N)O1  220 ± 3  -45 ± 2
CB1C(=N)OC1(C)C >> CBC(C)(C)OC#N  356 ± 9  23 ± 2
C=C(F)CC=O.CC1CPC1 >> CC1CP(C(C)(F)CC=O)C1  192 ± 3  -114 ± 3
C=C(F)CC=O.CC1CPC1 >> C=C(F)CCOP1CC(C)C1  207 ± 3  -113 ± 3
C=C(F)CC=O.CC1CPC1 >> C[C@H]1CP[C@@H]1[C@](C)(F)CC=O  367 ± 3  -117 ± 3
CC/C=N/SC(=O)OC >> CCC#N.COC(O)=S  203 ± 3  -8 ± 3
CC/C=N/SC(=O)OC >> CC/C=[N+](\C)[S-].O=C=O  278 ± 3  -21 ± 3
C=CCN1CC(=O)C1=O >> C=CCOC1=NCC1=O  225 ± 3  85 ± 3
C=CCN1CC(=O)C1=O >> C=C=O.C=CCN=C=O  280 ± 9  42 ± 3
C=CCN1CC(=O)C1=O >> O=C1CCC2CN2C1=O  342 ± 9  -20 ± 3
C=CCN1CC(=O)C1=O >> O=C1C2=CN1CCCO2  371 ± 3  240 ± 3
C=CCN1CC(=O)C1=O >> C=CCN1C=C(O)C1=O  404 ± 3  106 ± 3
CONC(N)O.O=CCC[SiH3] >> CON[C@H](O)N[C@H](O)CC[SiH3]  160 ± 3  -51 ± 3
CC(/C=C/O)CP(C)Cl >> CC(CC=O)CP(C)Cl  261 ± 3  -35 ± 3
CC(/C=C/O)CP(C)Cl >> C=PCC(C)/C=C/O.Cl  267 ± 3  178 ± 3
CC(/C=C/O)CP(C)Cl >> C=C(C)/C=C/O.CPCl  322 ± 3  102 ± 3
C=C(F)C(NC)C(O)=C=O >> CN[C@H]1C(=O)C(=O)C[C@@H]1F  268 ± 9  -150 ± 3
[BH3-][N+](C)(C)CC(=O)Cl >> C[N+]1(C)[BH2-]C(=O)C1.Cl  148 ± 2  46 ± 2
[BH3-][N+](C)(C)CC(=O)Cl >> C[N+]1(C)[BH2-]OC(Cl)C1  162 ± 2  -123 ± 2
[BH3-][N+](C)(C)CC(=O)Cl >> C[N+](C)([BH2-]Cl)CC=O  162 ± 2  -112 ± 2
[BH3-][N+](C)(C)CC(=O)Cl >> Cl.[BH3-][N+](C)(C)C=C=O  191 ± 2  126 ± 2
[BH3-][N+](C)(C)CC(=O)Cl >> C[N+]1(C)[BH2-]C(O)(Cl)C1  270 ± 3  -3 ± 2
[BH3-][N+](C)(C)CC(=O)Cl >> Cl.[BH3-][N+]1(C)CC(=O)C1  286 ± 3  92 ± 2
[BH3-][N+](C)(C)CC(=O)Cl >> [BH3-][N+](C)(C)C(=O)CCl  310 ± 2  10 ± 2